Computed reactions, easiest found (gas phase, electronic energies; reactants and products apart; closed-shell steps only; machine-learned potential)

{"reactant": "C/N=C(/C)C=S", "reactions_kj_mol": [{"product": "C=N/C(C)=C\\S", "barrier": 115, "reaction_energy": 1, "error": 2, "type": "[1,5] hydrogen shift"}, {"product": "C=NC1(C)CS1", "barrier": 189, "reaction_energy": -12, "error": 2}]}

{"reactant": "C/C([C@H]1[BH2-][C@@H]1C)=[N+](/C)O", "reactions_kj_mol": [{"product": "BC(C)/C=C(\\C)N=C.O", "barrier": 237, "reaction_energy": -90, "error": 3, "type": "loss of water"}]}

{"reactant": "NCC1(Cl)PN1S", "reactions_kj_mol": [{"product": "NC/C(Cl)=[N+](\\[PH-])S", "barrier": 103, "reaction_energy": 75, "error": 2, "type": "ring opening"}, {"product": "NCC1(Cl)P[NH+]1[S-]", "barrier": 187, "reaction_energy": 58, "error": 2, "type": "[1,2] hydrogen shift"}]}

{"reactant": "C[C@H](O)[C@@]1(C)C[C@@H]1N", "reactions_kj_mol": [{"product": "CC(=O)[C@@H](C)[C@H](C)N", "barrier": 291, "reaction_energy": -87, "error": 2}, {"product": "C=C[C@@]1(C)C[C@@H]1N.O", "barrier": 300, "reaction_energy": 65, "error": 2, "type": "loss of water"}, {"product": "C/C=C(\\C)C(N)CO", "barrier": 344, "reaction_energy": -20, "error": 3}, {"product": "C.C[C@]1(C=O)C[C@@H]1N", "barrier": 362, "reaction_energy": 37, "error": 2, "type": "loss of methane"}]}

{"reactant": "CC(=O)CSC(C)(C)S", "reactions_kj_mol": [{"product": "CC1(O)CSC(C)(C)S1", "barrier": 168, "reaction_energy": -42, "error": 3}, {"product": "CC(=O)CS.CC(C)=S", "barrier": 174, "reaction_energy": 77, "error": 3}, {"product": "C=C(C)S.CC(=O)CS", "barrier": 268, "reaction_energy": 95, "error": 9}, {"product": "C=C(O)CSC(C)(C)S", "barrier": 294, "reaction_energy": 54, "error": 3, "type": "[1,3] hydrogen shift"}, {"product": "C[C@]1(O)CS[C@](C)(S)C1", "barrier": 331, "reaction_energy": -19, "error": 3}]}

{"reactant": "CCN(CS)C(=C=S)OC", "reactions_kj_mol": [{"product": "CC[N+]1=C(OC)C([S-])SC1", "barrier": 68, "reaction_energy": -107, "error": 9}, {"product": "CCN1CS[C@H]2S[C@]21OC", "barrier": 72, "reaction_energy": -116, "error": 9}, {"product": "CCN(CS)C(=O)C(C)=S", "barrier": 203, "reaction_energy": -197, "error": 9, "type": "[1,3] shift of a group"}]}

{"reactant": "C=CCC/C=C(/C)COC", "reactions_kj_mol": [{"product": "C=CCC(C)(C=C)COC", "barrier": 147, "reaction_energy": -1, "error": 2, "type": "[3,3] sigmatropic shift"}, {"product": "C=C1CCCC1(C)COC", "barrier": 442, "reaction_energy": -83, "error": 2}]}

{"reactant": "C1CC1C1CN1.C=C1NCS1", "reactions_kj_mol": [{"product": "C[C@]1(N2C[C@H]2C2CC2)NCS1", "barrier": 202, "reaction_energy": -100, "error": 3, "type": "addition"}]}

{"reactant": "C[C@H]1C(=S)CN[C@@H]1Br", "reactions_kj_mol": [{"product": "Br.CC1C=NCC1=S", "barrier": 81, "reaction_energy": 73, "error": 2, "type": "loss of hydrogen bromide"}, {"product": "Br.CC1=CNCC1=S", "barrier": 90, "reaction_energy": 37, "error": 2, "type": "loss of hydrogen bromide"}, {"product": "CC1=C(S)CNC1Br", "barrier": 208, "reaction_energy": -5, "error": 2}, {"product": "C/C=C(/S)C/N=C/Br", "barrier": 253, "reaction_energy": 92, "error": 2}, {"product": "C/C=C(\\S)C/N=C\\Br", "barrier": 264, "reaction_energy": 71, "error": 9}, {"product": "C[C@H]1C(S)=CN[C@@H]1Br", "barrier": 289, "reaction_energy": 3, "error": 2, "type": "[1,3] hydrogen shift"}, {"product": "C[C@@H]1[C@@H](Br)N2C[C@]12S", "barrier": 319, "reaction_energy": 157, "error": 2}]}

{"reactant": "CC1=C/C(=C\\NO)N1", "reactions_kj_mol": [{"product": "CC(=N)C=C=CNO", "barrier": 147, "reaction_energy": -26, "error": 2, "type": "ring opening"}, {"product": "CC1=[NH+][C-](/C=N/O)C1", "barrier": 213, "reaction_energy": 51, "error": 2, "type": "[1,4] hydrogen shift"}, {"product": "CC1=CC(CNO)=N1", "barrier": 279, "reaction_energy": 93, "error": 2, "type": "[1,3] hydrogen shift"}, {"product": "C=C1C=C(CNO)N1", "barrier": 315, "reaction_energy": 9, "error": 2, "type": "[1,5] hydrogen shift"}]}

{"reactant": "NCCN1O[C@H](Cl)[C@H]1O", "reactions_kj_mol": [{"product": "NCCNOC(Cl)C=O", "barrier": 160, "reaction_energy": -28, "error": 3}, {"product": "NCC/N=C/O.O=CCl", "barrier": 179, "reaction_energy": -169, "error": 9, "type": "retro-[2+2] cycloaddition"}, {"product": "Cl.NC/C=N/C(O)C=O", "barrier": 204, "reaction_energy": -148, "error": 3, "type": "loss of hydrogen chloride"}, {"product": "Cl.NCCN1OC=C1O", "barrier": 215, "reaction_energy": 119, "error": 3, "type": "loss of hydrogen chloride"}, {"product": "NC/C=N/[C@H](O)[C@H](O)Cl", "barrier": 257, "reaction_energy": -191, "error": 3}]}

{"reactant": "CCP(C)OC(C)(C=O)NC", "reactions_kj_mol": [{"product": "C=N.CCP(C)O/C(C)=C/O", "barrier": 243, "reaction_energy": 131, "error": 3}, {"product": "C=PCC.CNC(C)(O)C=O", "barrier": 279, "reaction_energy": 152, "error": 3}]}